Loss of ethylene, calculated (gas phase, electronic energies; reactants and products apart; closed-shell steps only)

barrier, reaction energy in kcal/mol
- CCN/C=C/CC(F)CN → C=C.N/C=C/CC(F)CN: 78.4 ± 0.7, +21.3 ± 0.7
- CCOC(C)=O.[N-]=[N+]=N → C=C.CC(=O)O.[N-]=[N+]=N: 55.3 ± 0.7, +18.0 ± 0.6
- COC(=O)CCF → C=C.COC(=O)F: 73.8 ± 0.5, +19.5 ± 0.5
- CCN1OCCC1(C)C → C=C.CC1(C)CCON1: 73.1 ± 0.6, +23.2 ± 0.6
- CCC=C=NCOC → C#CNCOC.C=C: 65.4 ± 0.7, +39.1 ± 0.6
- C=C1C(=O)CC(C)P1CC → C=C.CC1=PC(C)CC1=O: 46.2 ± 0.7, +22.4 ± 0.7
- CCN(S)C(Br)=C=N → C=C.N=C/C(Br)=N/S: 51.8 ± 0.6, -2.2 ± 0.6
- CCN1CCC=C(Br)C1=O → C=C.OC1=NCCC=C1Br: 62.9 ± 0.7, +34.7 ± 0.7
- CCOC(=O)COO → C=C.O=C(O)COO: 58.5 ± 0.3, +18.7 ± 0.3
- C=C1C(=O)CC(C)P1CC → C=C.C=C1PC(C)CC1=O: 77.9 ± 0.7, +30.4 ± 0.7
- COC(=O)CCCl → C=C.COC(=O)Cl: 75.5 ± 0.5, +28.7 ± 0.5
- CCCC(=O)OC → C=C.C=C(O)OC: 73.0 ± 0.3, +51.7 ± 0.3